Partners for OCC1C=CCC1: lowest calculated barriers found (gas phase, no zero-point energy; reactants and products apart; closed-shell steps only)

| partner | products | barrier (kJ/mol) | reaction energy (kJ/mol) |
|---|---|---|---|
| dimethylborane | CB(C)[C@H]1CC[C@H](CO)C1 | 12 ± 3 | -120 ± 3 |
| ozone | OC[C@H]1CC[C@H]2OOO[C@@H]12 | 16 ± 2 | -251 ± 2 |
| formonitrile oxide | OC[C@H]1CC[C@@H]2ON=C[C@H]12 | 54 ± 3 | -198 ± 3 |
| performic acid | O=CO.OC[C@H]1CC[C@@H]2O[C@H]12 | 67 ± 2 | -214 ± 2 |
| hydrogen bromide | OC[C@H]1CCC[C@H]1Br | 122 ± 2 | -79 ± 2 |
| boron trifluoride | OC[C@H]1CC[C@H](F)[C@@H]1B(F)F | 133 ± 3 | 70 ± 3 |
| formic acid | O=CO[C@H]1CC[C@H](CO)C1 | 135 ± 2 | -61 ± 2 |
| silane | [H][H].[SiH3]OCC1C=CCC1 | 155 ± 2 | -67 ± 2 |
| N,N-dimethylvinylamine | C[C@H]([C@H]1C=C(CO)CC1)N(C)C | 167 ± 4 | -82 ± 4 |
| trimethylamine | CN(C)C[C@H]1CC[C@H](CO)C1 | 384 ± 3 | -87 ± 3 |